Loss of acetaldehyde: 12 computed examples (electronic energies, gas phase; products apart; closed-shell steps only; ±0.6 kcal/mol)

barrier, reaction energy in kcal/mol
CCOC(C)N>>CC=O.CCN  76.0  +12.0
C=C=C(N)CSC(C)O>>C=C=C(N)CS.CC=O  52.7  +15.1
C=CO[C@@H](CC)[C@H](C)Cl>>CC/C=C(\C)Cl.CC=O  50.2  +6.9
CO/C=C1\NCCN1C(C)O>>CC=O.COCC1=NCCN1  27.1  +1.6
C=CO[C@@H](CC)[C@H](C)Cl>>C/C=C/C(C)Cl.CC=O  48.5  +6.1
C=NC(=O)NOCC>>C=NC(=N)O.CC=O  52.0  -18.5
CC(=O)O/C=C(\C)S>>C=C(S)C=O.CC=O  64.9  +27.0
C=CO[C@@H](CC)[C@H](C)Cl>>C/C=C\C(C)Cl.CC=O  50.3  +7.5
C[C@@H](O)[C@@]1(C(=N)O)NO1>>CC=O.N/C(O)=C1\NO1  58.5  +48.5
C/C(=C(/F)Cl)[C@@H](C)[C@H](C)O>>CC/C(C)=C(\F)Cl.CC=O  91.1  +13.5
C/C(=C(/F)Cl)[C@@H](C)[C@H](C)O>>C/C=C(/C)C(F)Cl.CC=O  49.0  +11.6
CO/C=C1\NCCN1C(C)O>>CC=O.COC=C1NCCN1  45.8  +15.4